Easiest reactions found, calculated (gas phase, electronic energies; relative to separate molecules; products apart, ions in contact; closed-shell steps only)

# COCOCNC(C)=O.[CH2-][S+](C)C
1. COCOC/N=C(/C)[O-].C[S+](C)C; barrier 6.0 ± 0.9 kcal/mol   ΔE = -1.0 ± 0.9 kcal/mol


# ClC#COC#CCCl
1. ClCC1=C=[O+][C-]=C1Cl; barrier 50.8 ± 2.1 kcal/mol   ΔE = 8.7 ± 2.1 kcal/mol
2. C=C=C(Cl)OC#CCl; barrier 51.2 ± 0.6 kcal/mol   ΔE = -10.2 ± 0.6 kcal/mol
3. ClC=C=C=[O+]/[C-]=C/Cl; barrier 52.9 ± 0.6 kcal/mol   ΔE = 26.6 ± 2.1 kcal/mol


# CC#C/C(=N\N)PCCl
1. CC=C=C(N=N)PCCl; barrier 40.8 ± 0.7 kcal/mol   ΔE = 7.2 ± 0.6 kcal/mol
2. CC#C/C(NN)=P\CCl; barrier 44.2 ± 0.6 kcal/mol   ΔE = 3.9 ± 0.6 kcal/mol
3. CC=C=C=NN.P=CCl; barrier 53.7 ± 0.6 kcal/mol   ΔE = 43.3 ± 0.6 kcal/mol
4. C=P/C(C#CC)=N/N.Cl; barrier 55.5 ± 0.6 kcal/mol   ΔE = 12.9 ± 0.6 kcal/mol
5. CC=C=C([N-]N)/[PH+]=C/Cl; barrier 58.4 ± 2.1 kcal/mol   ΔE = 51.9 ± 2.1 kcal/mol
6. CC#C[C]N(N)PCCl; barrier 58.8 ± 0.6 kcal/mol   ΔE = 35.8 ± 0.6 kcal/mol


# C=CC/C(C=O)=C/C
1. C=CC/C(C=C)=C/O; barrier 34.9 ± 0.3 kcal/mol   ΔE = 8.9 ± 0.3 kcal/mol
2. C=C[C@]1(C=O)C[C@@H]1C; barrier 51.5 ± 0.4 kcal/mol   ΔE = 5.2 ± 0.3 kcal/mol
3. C#C.C=C(C=O)CC; barrier 71.4 ± 0.3 kcal/mol   ΔE = 37.5 ± 0.3 kcal/mol
4. C=C[C@H]1[C@@H](C)[C@@H]1C=O; barrier 71.6 ± 2.0 kcal/mol   ΔE = 5.4 ± 0.3 kcal/mol


# C/C=C(C=S)\N=C/F
1. C=C/C(C=S)=N\CF; barrier 45.0 ± 0.6 kcal/mol   ΔE = 13.2 ± 0.6 kcal/mol
2. C[C@H]1C(C=S)=N[C@@H]1F; barrier 57.4 ± 0.6 kcal/mol   ΔE = 10.2 ± 0.6 kcal/mol
3. C/C=C(/C#[S+])[N-]CF; barrier 64.7 ± 0.6 kcal/mol   ΔE = 51.2 ± 2.1 kcal/mol


# CC1=C(Cl)NO1.O/C=C(/O)CF
1. C[C@H]1ON[C@]1(Cl)[C@@H](O)C(=O)CF; barrier 29.4 ± 0.9 kcal/mol   ΔE = -39.0 ± 0.8 kcal/mol
2. C[C@]1([C@@H](O)/C(O)=C/F)ON[C@@H]1Cl; barrier 33.3 ± 0.8 kcal/mol   ΔE = -34.9 ± 0.8 kcal/mol
3. C[C@H]1ON[C@]1(Cl)O/C(=C/O)CF; barrier 36.1 ± 0.8 kcal/mol   ΔE = -24.5 ± 0.8 kcal/mol


# C=C(CN(C)CC)C(=O)P
1. C=[N+](CC)C/C(C)=C(/[O-])P; barrier 36.9 ± 0.7 kcal/mol   ΔE = 29.7 ± 0.7 kcal/mol
2. C/C=[N+](/C)C/C(C)=C(/[O-])P; barrier 41.7 ± 0.7 kcal/mol   ΔE = 29.6 ± 0.7 kcal/mol
3. C=C(CN(C)CC)C(O)=P; barrier 47.0 ± 0.7 kcal/mol   ΔE = 5.0 ± 0.7 kcal/mol
4. CCN(C)CC1(C)PC1=O; barrier 51.1 ± 0.8 kcal/mol   ΔE = 7.7 ± 0.7 kcal/mol
5. C=C(CN(C)CC)C1OP1; barrier 67.0 ± 2.1 kcal/mol   ΔE = 7.9 ± 0.7 kcal/mol
6. CCN1CC/C(=C(\O)P)C1; barrier 67.4 ± 2.2 kcal/mol   ΔE = -8.8 ± 0.7 kcal/mol


# C[C@H]1[C@@H](N)[C@@H](C)NC[C@@H]1S
1. C[C@H]1[NH2+]C[C-](S)[C@@H](C)[C@H]1N; barrier 69.7 ± 0.7 kcal/mol   ΔE = 58.7 ± 0.7 kcal/mol
2. CC(=N)[C@H](N)[C@H](C)[C@H](C)S; barrier 93.0 ± 2.1 kcal/mol   ΔE = 8.6 ± 0.7 kcal/mol
3. C=N[C@H](C)[C@H](N)[C@H](C)CS; barrier 110.3 ± 0.7 kcal/mol   ΔE = 19.9 ± 0.7 kcal/mol